Calculated reaction energies (electronic energies, gas phase; products apart; closed-shell steps only; machine-learned potential)

CC1NOCOP1

| product | reaction energy (kcal/mol) | kind |
|---|---|---|
| C/C=[NH+]/P[O-].C=O | -6 ± 1 | loss of formaldehyde |
| CC(N)POC=O | -43 ± 1 |  |
| CC(P)NOC=O | +6 ± 1 |  |
| CC(=P)NOCO | +21 ± 1 |  |

---

CC(Cl)=C=C(CS)NO

| product | reaction energy (kcal/mol) | kind |
|---|---|---|
| CC#C/C(CS)=N/O.Cl | +3 ± 1 | loss of hydrogen chloride |
| C/C(Cl)=C\C1(NO)CS1 | -13 ± 1 |  |
| CC#CC1(NO)CS1.Cl | +17 ± 1 | loss of hydrogen chloride |
| C/C(Cl)=C/C(CS)=N/O | -27 ± 1 | [1,3] hydrogen shift |
| C/C(Cl)=C\C(CS)=N\O | -27 ± 1 | [1,3] hydrogen shift |
| C=S.CC(Cl)C#CNO | +38 ± 1 |  |

---

C/N=C(\C)C(N)C(C)=O

| product | reaction energy (kcal/mol) | kind |
|---|---|---|
| C=[N+]1[C-](C)[C@@H](N)[C@@]1(C)O | +38 ± 1 |  |
| C/N=C(\C)[C@@H]1N[C@]1(C)O | +16 ± 1 |  |
| C=N/C(C)=C\C(C)=O.N | +16 ± 1 | loss of ammonia |

---

C=CCN(OC)SCC

| product | reaction energy (kcal/mol) | kind |
|---|---|---|
| C=C/C=N\SCC.CO | -23 ± 1 | loss of methanol |
| C=CCN=S.CCOC | +5 ± 2 |  |
| CON1CCCC(C)S1 | -20 ± 1 |  |